Isomers, calculated energies in kJ/mol (gas phase, no zero-point energy; best shapes found; machine-learned potential)

| isomer | energy |
|---|---|
| N#CC1=CCCCS1 | 0 |
| N#C/C=C\CCC=S | 80 ± 2 |
| C=CSC(C#N)C=C | 117 ± 2 |
| C=C[C-](C#N)/[S+]=C\C | 187 ± 2 |
| C=CC=C=NCC=S | 212 ± 2 |

| isomer | energy |
|---|---|
| C[C@@H]1CO[C@@]2(C)C[C@]1(O)CO2 | 0 |
| CC1=C[C@](O)(CO)[C@H](C)CO1 | 42 ± 2 |
| C=C(C)C(O)(/C=C(/C)O)CO | 81 ± 2 |
| CCCO/C(C)=C\C(=O)CO | 84 ± 2 |
| C[C@@H]1OC[C@@H](C)[C@@]2(O)CO[C@@H]12 | 113 ± 2 |

| isomer | energy |
|---|---|
| C=CC(S/C=C\C(C)=O)C(F)(F)F | 0 |
| FC(F)(F)/C=C/C[C@@H](C=S)[C@@H]1CO1 | 115 ± 4 |
| C=C[C@H](S/C=C\[C@@H]1CO1)C(F)(F)F | 129 ± 4 |
| C=CC(SC=C=CCO)C(F)(F)F | 136 ± 4 |

| isomer | energy |
|---|---|
| CC(C)=C=C(Cl)CN | 0 |
| CC(C)(N)CC#CCl | 27 ± 2 |
| CC(C)(C#CCl)CN | 40 ± 2 |